Lowest calculated barriers found (gas phase, no zero-point energy; products apart; closed-shell steps only)

product, barrier, reaction energy (kJ/mol)

# C/N=C1/CCC1(C)F
C/N=C1/CC=C1C.F	269 ± 2	+71 ± 2
C=C(C)F.C=C=NC	280 ± 3	+117 ± 2
CNC1=CCC1(C)F	336 ± 2	+13 ± 2
C.C=NC1=C(F)CC1	372 ± 2	+111 ± 2

# C=C1CNC1(C)F
C=C1CN=C1C.F	167 ± 2	+43 ± 2
CC1=C(CF)CN1	211 ± 2	+29 ± 2
C[C@@]12C[C@]1(F)CN2	220 ± 2	+70 ± 2
C=CCNC(=C)F	330 ± 9	-5 ± 2
C[C@]1(F)N2C[C@]21C	339 ± 2	+51 ± 2
C[C@@]12CN[C@]1(F)C2	377 ± 9	+58 ± 2

# NCC1C=C(C(Cl)(Cl)SN)O1
NC/C=C/C(=O)C(Cl)(Cl)SN	118 ± 3	-97 ± 3
NC/C=C\C(=O)C(Cl)(Cl)SN	141 ± 3	-88 ± 3
C=N.NSC(Cl)(Cl)C1C=CO1	262 ± 3	+119 ± 3

# C=NC1(O)CON(C)C(C)=N1
C=N/C(O)=N/C(C)=N/C.C=O	156 ± 3	-70 ± 3
C=N/C(O)=N\C(C)=N\C.C=O	160 ± 3	-32 ± 3
C=NC(=O)CON(C)C(C)=N	182 ± 3	+28 ± 3
C#N.CC1N=C(O)CON1C	184 ± 3	+8 ± 3
C=N/C(C)=N\C(O)(CO)N=C	259 ± 3	-78 ± 3
C=NC(O)(C=O)N/C(C)=N/C	282 ± 3	-140 ± 3

# CCO[C@@]1(C)C[C@@H](C)[Si@@H]1O
CCCC(C)(OCC)[SiH]=O	245 ± 3	+76 ± 3
C=C(OCC)[SiH](O)C(C)C	387 ± 3	-24 ± 3

# CC[C@@H]1CN[C@@]1(O)CBr
CC[C@@H]1CNC[C@@]1(O)Br	190 ± 3	-52 ± 3
CC[C@@H]1CN[C@@](O)(Br)C1	203 ± 3	-89 ± 3
CCC1CN=C1CBr.O	249 ± 3	+63 ± 3
CBr.CCC1CNC1=O	295 ± 3	-3 ± 3